Addition, calculated (gas phase, no zero-point energy; relative to separate molecules; closed-shell steps only; machine-learned potential, ±4 kJ/mol)

(reaction energy; kJ/mol)
CC(=O)Cl.FC1=CCO[C]1>>O=C(Cl)CC1OCC=C1F  -234
O=C1C/C1=C\Cl.OC1=COCC1>>O=C1CCO[C@H]1[C@@]1(CCl)CC1=O  -213
C=CC1=CNC1.FC1C=CN=C1>>C=C[C@]1([C@@H]2NC=C[C@H]2F)C=NC1  -126
CCC1=C(C)N1.CN1CC(=O)S1>>CC[C@]1(O[C@H]2CN(C)S2)N=C1C  -125
C=CC1=CNC1.FC1C=CN=C1>>C=CC1(C2C=C(F)C=N2)CNC1  -129
C=NN1CC1C.CSC#CCF>>CSC(=C=CF)CNN1CC1C  -75
NC1=NOCC1.O=Cc1cnc[nH]1>>N=C1CCON1C(O)c1cnc[nH]1  -12
C=N/N=C/C.CSC(=S)CCl>>C/C=N/N(C)S/C(=C/Cl)SC  +7
C=NC1=CC1C.N=COCO>>C=N[C@]1(OCOC=N)C[C@H]1C  -165
CC1OCC2=C1OO2.NOC(O)O>>C[C@H]1OC[C@@H]2OO[C@]12O[C@@H](O)ON  -229
F/C=C\Br.FC(=S)C1C=C1>>FC(SC(F)CBr)=C1C=C1  -46
CCC(F)C=O.NCC1=CB1>>CC/C(F)=C\O[C@H]1B[C@@H]1CN  +76
CCSSC#N.CN1CC1=O>>CCSSC(=N)OC1=CN1C  +165
CC(=O)Nc1ccccc1.[CH2-][S+](C)C>>[CH2-][S+](C)CC1C=CCC(NC(C)=O)=C1  +52
CB(N)O.CC#CC#N>>CC(=C=C=N)CB(N)O  +6